Calculated barriers (gas phase, no zero-point energy; relative to separate molecules; closed-shell steps only)

# CCO[Si](C)(CO)CCl

| product | barrier (kJ/mol) |
|---|---|
| CCO[Si](C)(Cl)CCO | 242 ± 3 |
| CCO[Si](Cl)(CC)CO | 262 ± 3 |
| CCO[Si]1(C)CO1.CCl | 275 ± 3 |
| CCOC[Si](C)(O)CCl | 283 ± 3 |
| CCO[Si](O)(CC)CCl | 286 ± 3 |
| C=C.C[Si](O)(CO)CCl | 287 ± 3 |
| C/[Si](=C\Cl)CO.CCO | 306 ± 3 |
| C=O.CCO[SiH](C)CCl | 422 ± 3 |

# C#C.O=CO

| product | barrier (kJ/mol) |
|---|---|
| C=COC=O | 137 ± 1 |
| OC1C=CO1 | 236 ± 1 |
| C#CC(O)O | 277 ± 1 |

# C#C/C(C)=N/O.CC(C)(F)PF

| product | barrier (kJ/mol) |
|---|---|
| C=C=C(C)N(O)P(F)C(C)(C)F | 156 ± 9 |
| C#C/C(C)=N\[PH](O)(F)C(C)(C)F | 160 ± 4 |
| CC(=C=CCC(C)(F)PF)NO | 292 ± 4 |

# BC.C#CCl

| product | barrier (kJ/mol) |
|---|---|
| CB/C=C/Cl | 0 ± 1 |
| C=C(Cl)BC | 1 ± 1 |
| B/C=C(\C)Cl | 56 ± 1 |
| CBC#CCl.[H][H] | 65 ± 2 |

# C=C=C(C)OC(=O)ON

| product | barrier (kJ/mol) |
|---|---|
| CC#CCOC(=O)ON | 174 ± 3 |
| C=C(C(C)=O)C(=O)ON | 193 ± 3 |
| C=C=C=C.NOC(=O)O | 229 ± 3 |
| C=C(N)C(C)=O.O=C=O | 241 ± 9 |
| C=C1OC(O)(ON)C1=C | 334 ± 3 |

# C#C[Si](C)(C)C.C1=CCC=C1

| product | barrier (kJ/mol) |
|---|---|
| C[Si](C)(C)C1=C[C@H]2C=C[C@@H]1C2 | 89 ± 3 |
| C[Si](C)(C)/C=C/C1C=CC=C1 | 140 ± 3 |
| C#C[Si](C)(C)CC1C=CCC1 | 238 ± 3 |
| C#C[Si](C)(C)[C@H]1C=C[C@@H](C)C1 | 308 ± 3 |

# C#CSC.CO

| product | barrier (kJ/mol) |
|---|---|
| CO/C=C/SC | 172 ± 2 |
| C=C(OC)SC | 186 ± 2 |

# COc1ccc(C(=O)CCC(=O)CCl)cc1

| product | barrier (kJ/mol) |
|---|---|
| C=O.O=C(CCl)CCC(=O)c1ccccc1 | 455 ± 5 |